[4+2] cycloaddition, calculated barrier (gas phase, electronic energies; relative to separate molecules; closed-shell steps only)

barrier in kJ/mol
- C=C/C=C(/C)S.FC1=COCN1 → C[C@@]1(S)C=CC[C@@]2(F)NCO[C@H]21: 119 ± 4
- C=CC(=C)C=C.Clc1conc1Br → C=CC1=CC[C@@H]2ON=C(Br)[C@]2(Cl)C1: 103 ± 4
- C/N=C(/F)C#N.C=C(C)C1CC1 → CN1CC(C)(C2CC2)N=C=C1F: 231 ± 9
- C=C=NC(=O)O.C=CC1(C)NO1 → C=C1C[C@@H]([C@]2(C)NO2)OC(O)=N1: 94 ± 4
- CC(=S)C1=CC1.CC[SiH2]C#N → CC[SiH2]C1=NC2CC2=C(C)S1: 51 ± 3
- CC#CN=S.SC1=CCSC1 → CC1=C=NS[C@@H]2CSC[C@]12S: 24 ± 9